Calculated reactions, lowest barriers found (gas phase, no zero-point energy; products apart; closed-shell steps only)

**N=C(CCl)O/C=C\O**
- N#CCCl.O=CCO: activation energy 43.8 ± 0.6 kcal/mol, energy change 7.2 ± 0.6 kcal/mol


**CC(=O)/[O+]=C(C)\C=C\F**
- CC1=CC(F)[O+]=C(C)O1: activation energy 8.4 ± 0.6 kcal/mol, energy change -10.5 ± 0.6 kcal/mol  (ring closure (ring of 6))
- CC(=[OH+])OC(C)=C=CF: activation energy 33.5 ± 0.7 kcal/mol, energy change 24.3 ± 0.6 kcal/mol  ([1,5] hydrogen shift)


**Clc1ccc(-c2nccc(C3CO3)n2)cc1**
- O=CCc1ccnc(-c2ccc(Cl)cc2)n1: activation energy 56.1 ± 2.3 kcal/mol, energy change -21.3 ± 1.1 kcal/mol
- CC(=O)c1ccnc(-c2ccc(Cl)cc2)n1: activation energy 63.8 ± 2.4 kcal/mol, energy change -27.9 ± 1.1 kcal/mol